Calculated reaction path (electronic energies, gas phase; machine-learned potential, ±1.3 kcal/mol)

C/C(Br)=C(/C)C1CC1 → C/C=C/C(C)=C(\C)Br

Reactant (Å):
C 1.592 -1.992 -0.572
C 0.400 -1.240 -1.067
Br -0.185 -1.927 -2.753
C -0.250 -0.221 -0.487
C -1.427 0.471 -1.109
C 0.172 0.262 0.858
C -0.778 1.037 1.737
C 0.394 1.734 1.117
H 1.341 -3.038 -0.396
H 1.985 -1.565 0.346
H 2.382 -1.970 -1.322
H -2.357 0.126 -0.656
H -1.481 0.287 -2.176
H -1.369 1.548 -0.951
H 0.840 -0.389 1.399
H -1.757 1.265 1.347
H -0.749 0.829 2.795
H 0.199 2.421 0.307
H 1.226 2.003 1.749

Transition state (Å), 61.3 kcal/mol above it:
C 1.251 -2.293 -0.883
C -0.060 -1.601 -1.060
Br -1.189 -2.580 -2.241
C -0.468 -0.419 -0.512
C -1.830 0.165 -0.776
C 0.408 0.321 0.339
C 0.047 1.535 0.981
C 0.948 2.432 1.728
H 1.096 -3.309 -0.522
H 1.893 -1.773 -0.178
H 1.776 -2.364 -1.837
H -2.425 -0.474 -1.416
H -1.740 1.141 -1.257
H -2.370 0.307 0.160
H 1.384 -0.079 0.572
H -0.879 2.001 0.666
H -0.087 1.276 2.114
H 1.908 2.068 2.064
H 0.513 3.284 2.224

Product (Å), at -11.3 kcal/mol:
C 1.297 -2.178 -1.028
C -0.031 -1.517 -1.205
Br -1.080 -2.466 -2.486
C -0.515 -0.417 -0.595
C -1.876 0.153 -0.869
C 0.302 0.287 0.397
C -0.092 1.371 1.080
C 0.765 2.072 2.084
H 1.164 -3.202 -0.680
H 1.927 -1.651 -0.319
H 1.819 -2.226 -1.983
H -2.400 -0.401 -1.638
H -1.789 1.192 -1.190
H -2.480 0.141 0.039
H 1.295 -0.091 0.596
H -1.079 1.783 0.913
H 0.298 2.065 3.070
H 1.744 1.603 2.166
H 0.909 3.118 1.811

Changing bonds at start, saddle and product (Å; atoms numbered as listed): C6–C8 1.51, 2.58, 2.50; C7–H17 1.08, 1.17, 2.14; C8–H17 2.22, 1.60, 1.09